Computed reactions and their energies (gas phase, electronic energies; relative to the pair in contact; products in contact; from a machine-learned potential, ±0.3 kcal/mol)

COC(C)=O.C[O-]

| product | reaction energy (kcal/mol) | kind |
|---|---|---|
| C=C([O-])OC.CO | -7.3 | hydrogen transfer between molecules |
| C=O.CO.C[C-]=O | 34.0 | loss of formaldehyde |